Partners for C=CF: lowest computed barriers found (electronic energies, gas phase; relative to the pair in contact; products in contact; ±0.4 kcal/mol)

| partner | products | barrier (kcal/mol) | reaction energy (kcal/mol) |
|---|---|---|---|
| acetylium | CC1=[O+]C(F)C1 | 11.1 | -11.9 |
| chloride | C=CCl.[F-] | 49.6 | +24.6 |
| methaniminium | FC1CC[NH2+]1 | 23.1 | -15.6 |
| methoxymethyl cation | C=[O+]CCCF | 4.3 | -17.9 |
| methoxide | C=[C-]F.CO | 4.1 | +3.2 |